Calculated reaction energies (electronic energies, gas phase; products apart; ±0.8 kcal/mol)

reactant: C[CH:1](N(N)C[SiH3])[S:2][C:3](=S)N=[O:4]
product: C[C:1](N(N)C[SiH3])=[S:2].S=[C:3]=N[OH:4]
bonds: broken C1–H5, S2–C3; formed O4–H5
reaction energy: -6.9 kcal/mol

reactant: CC(SC(=S)N=O)[N:1]([NH2:2])[CH2:3][SiH3:4]
product: CC(SC(=S)N=O)[N:1]=[CH2:3].[NH2:2][SiH3:4]
bonds: broken N1–N2, C3–Si4; formed N2–Si4
reaction energy: -19.7 kcal/mol

reactant: C[CH:1](SC(=S)[N:2]=O)N(N)C[SiH3]
product: C[C:1]1(N(N)C[SiH3])SC(=S)[NH+:2]1[O-]
bonds: broken C1–H3; formed C1–N2, N2–H3
reaction energy: 7.2 kcal/mol

reactant: CC(SC(=S)N=O)[N:1](N)[CH2:2][SiH3:3]
product: CC(SC(=S)N=O)[N:1](N)[SiH2:3][CH3:2]
bonds: broken N1–C2, Si3–H4; formed N1–Si3, C2–H4
reaction energy: -22.5 kcal/mol